Lowest calculated barriers found (gas phase, electronic energies; reactants and products apart; closed-shell steps only; from a machine-learned potential)

Reactions of C=C1CN[Si@H]1[C@H]([SiH3])Cl
1. C=C1CN[Si@@H](Cl)[C@H]1[SiH3]; reaction energy -2.41 ± 0.02 eV; barrier 1.85 ± 0.02 eV
2. C[C@]12CN1[Si@H]2[C@H]([SiH3])Cl; reaction energy +1.27 ± 0.02 eV; barrier 3.83 ± 0.02 eV
Reactions of CC[C@](F)(C=O)[C@@H](C)O
1. CC/C(F)=C/O.CC=O; reaction energy +1.02 ± 0.03 eV; barrier 1.83 ± 0.03 eV
2. C/C=C(/C=O)C(C)O.F; reaction energy +0.40 ± 0.03 eV; barrier 2.54 ± 0.03 eV
3. CC/C(C=O)=C(\C)O.F; reaction energy +0.29 ± 0.03 eV; barrier 2.73 ± 0.03 eV
4. C=C.CC(O)/C(F)=C\O; reaction energy +1.69 ± 0.03 eV; barrier 2.87 ± 0.03 eV
5. C/C=C(\F)C(C)O.C=O; reaction energy +1.34 ± 0.03 eV; barrier 3.13 ± 0.03 eV
6. C=CC(F)(C=O)CC.O; reaction energy +0.71 ± 0.03 eV; barrier 3.22 ± 0.03 eV
7. CCC(=C=O)C(C)O.F; reaction energy +0.64 ± 0.03 eV; barrier 3.35 ± 0.03 eV
Reactions of BC(C)(CC)C(=C)Cl
1. BC/C(Cl)=C(/C)CC; reaction energy -0.21 ± 0.02 eV; barrier 0.04 ± 0.02 eV
2. B.C=C(Cl)C(=C)CC; reaction energy +1.29 ± 0.02 eV; barrier 0.92 ± 0.02 eV
3. BCl.C=C=C(C)CC; reaction energy +0.18 ± 0.02 eV; barrier 0.96 ± 0.02 eV
4. B.C=C(Cl)/C(C)=C\C; reaction energy +1.29 ± 0.02 eV; barrier 0.97 ± 0.02 eV
5. B/C(C)=C(/C)Cl.C=C; reaction energy +0.87 ± 0.02 eV; barrier 2.21 ± 0.03 eV
6. BCCC(C)C(=C)Cl; reaction energy -0.09 ± 0.02 eV; barrier 2.95 ± 0.02 eV
Reactions of C[C@H](O)[C@@](C)(N)S[SiH3]
1. C[C@@H]1O[SiH2]S[C@]1(C)N.[H][H]; reaction energy -0.54 ± 0.02 eV; barrier 1.80 ± 0.02 eV
2. C[C@H](O)[C@@](C)(N)[SiH2]S; reaction energy -0.16 ± 0.02 eV; barrier 2.58 ± 0.02 eV
Reactions of NC1=C(F)CC1.NC1=COCC1
1. N=C1CCO[C@H]1[C@@]1(F)CC[C@@H]1N; reaction energy -1.40 ± 0.04 eV; barrier 1.58 ± 0.04 eV
2. N=C1CCC1F.N=C1CCOC1; reaction energy -0.32 ± 0.04 eV; barrier 1.69 ± 0.04 eV
Reactions of C=C1CN[SiH2]CC1C
1. C[C@H]1C[SiH2]N2C[C@@]12C; reaction energy +0.45 ± 0.02 eV; barrier 3.24 ± 0.02 eV
2. C[C@H]1C[SiH2]N2C[C@]12C; reaction energy +0.63 ± 0.02 eV; barrier 3.35 ± 0.02 eV
3. C[C@H]1[C@@H]2[SiH2]NC[C@]12C; reaction energy +0.28 ± 0.02 eV; barrier 3.56 ± 0.09 eV
4. C=C(CN=[SiH2])C(C)C; reaction energy +1.97 ± 0.02 eV; barrier 4.22 ± 0.03 eV
5. C=C1C[Si@H](N)C[C@H]1C; reaction energy -0.67 ± 0.02 eV; barrier 4.65 ± 0.09 eV